Loss of methylamine: 7 computed examples (gas phase, no zero-point energy; products apart; closed-shell steps only; machine-learned potential, ±2 kJ/mol)

(reaction energy; kJ/mol)
- C=C(NC)NN → C=C=NN.CN: 126
- CNCCC(C)SO → C=CC(C)SO.CN: 72
- C=C(OC)C(S)(CN)CO → C=C(OC)C(=S)CO.CN: 93
- CNC(CO)CCl → CN.O/C=C/CCl: 79
- CC[C@@H](C)[C@]1(NC)CN1 → CC/C(C)=C1\CN1.CN: 120
- CCOC(C)(O)CN → CCOC(C)=O.CN: 13
- NCC1NC=CC1=O → CN.O=C1C=CN=C1: 154